Calculated relative energies of isomers, kcal/mol (gas phase, electronic energies; best shapes found; machine-learned potential, ±0.5 kcal/mol)

C=C(OC)C(=O)NCC  0.0
C=C(OC)/C(O)=N\CC  18.2
CCNC1=C(OC)CO1  52.3

---

O=C(Cl)[C@H]1S[C@H]1F  0.0
O=C(Cl)/C(S)=C\F  2.9
O=C1[C@@H](Cl)S[C@H]1F  5.9
O=C1S[C@H]1[C@@H](F)Cl  6.1
[O-][C@@](F)(Cl)[C@@H]1C=[S+]1  55.2